Easiest reactions found, calculated (electronic energies, gas phase; products apart; machine-learned potential, ±0.5 kcal/mol)

From CC/C(S)=C(/N)O
* CC/C(S)=C(/[NH3+])[O-], Ea = 38.2 kcal/mol, ΔE 19.5 kcal/mol
* CCC(S)=C=N.O, Ea = 65.4 kcal/mol, ΔE 26.1 kcal/mol